Easiest reactions found, calculated (gas phase, no zero-point energy; products apart; from a machine-learned potential, ±0.8 kcal/mol)

reaction, reaction energy, barrier (kcal/mol)
CC1=C(SP(C)C)CC(C)O1 -> C=PC.C[C@H]1CC(=S)[C@@H](C)O1 | 44 | 51
CC1=C(SP(C)C)CC(C)O1 -> C=PC.C[C@H]1CC(=S)[C@H](C)O1 | 45 | 53
CC1=C(SP(C)C)CC(C)O1 -> CC(=O)[C@]1(SP(C)C)C[C@H]1C | 8 | 56
CC1=C(SP(C)C)CC(C)O1 -> CC/C=C(/SP(C)C)C(C)=O | 4 | 65
CC1=C(SP(C)C)CC(C)O1 -> C/C=C\C(SP(C)C)C(C)=O | 7 | 71
CC1=C(SP(C)C)CC(C)O1 -> C=CCC(SP(C)C)C(C)=O | 6 | 72